Calculated barriers (gas phase, electronic energies; relative to separate molecules; closed-shell steps only)

From CCC1=CC(C)N(C)OC1
1. C=NC(C)/C=C(/CC)CO; Ea = 62.4 ± 0.7 kcal/mol

From CSC/C(C)=C/N(C)O
1. C=C(/C=N/C)CSC.O; Ea = 44.5 ± 2.1 kcal/mol  (loss of water)
2. C/N=C/C(C)(O)CSC; Ea = 45.4 ± 0.6 kcal/mol  ([1,3] shift of a group)
3. C=C(C)CN(C)O.C=S; Ea = 46.1 ± 0.6 kcal/mol

From CO[C@]1(N=O)O[C@@H](Cl)[C@@H]1SC
1. CO/C(C(C=O)SC)=[N+](\[O-])Cl; Ea = 42.9 ± 0.8 kcal/mol
2. C=O.CS[C@@H]1/C(=N/O)O[C@H]1Cl; Ea = 44.8 ± 2.1 kcal/mol  (loss of formaldehyde)
3. CO/C(=C\SC)N=O.O=CCl; Ea = 46.9 ± 2.1 kcal/mol  (retro-[2+2] cycloaddition)
4. COC1(N=O)OC=C1SC.Cl; Ea = 58.4 ± 0.8 kcal/mol  (loss of hydrogen chloride)

From CSC(S)/C(C)=C(\C)C#CF
1. C=C(C(C)=C=CF)C(S)SC; Ea = 45.3 ± 0.8 kcal/mol  ([1,5] hydrogen shift)
2. CS/C(S)=C(/C)C(C)=C=CF; Ea = 68.7 ± 0.8 kcal/mol  ([1,5] hydrogen shift)

From C1CCSC1.CCC(Cl)=C=O
1. CC[C@](Cl)(C=O)[C@H]1CCSC1; Ea = 52.8 ± 0.8 kcal/mol  (addition)
2. C1=[S+]CCC1.CCC#C[O-].Cl; Ea = 71.2 ± 2.2 kcal/mol  (loss of hydrogen chloride)
3. CCC1(Cl)CSCCCC1=O; Ea = 71.4 ± 0.8 kcal/mol

From COCC(=O)CC(=O)CCl
1. COCC1(O)C/C(=C\Cl)O1; Ea = 57.4 ± 0.7 kcal/mol
2. C=C(O)CC(=O)CCl.C=O; Ea = 62.3 ± 0.7 kcal/mol  (loss of formaldehyde)
3. C=C(O)CCl.COC=C=O; Ea = 62.3 ± 0.7 kcal/mol
4. CO/C=C1/CC(O)(CCl)O1; Ea = 63.7 ± 0.7 kcal/mol
5. COC/C(O)=C/C(=O)CCl; Ea = 65.2 ± 0.7 kcal/mol  ([1,3] hydrogen shift)
6. CO/C=C(/O)CC(=O)CCl; Ea = 70.2 ± 0.7 kcal/mol  ([1,3] hydrogen shift)
7. COCC(=O)C/C(O)=C\Cl; Ea = 70.5 ± 0.7 kcal/mol  ([1,3] hydrogen shift)